Computed reactant, transition state and product (electronic energies, gas phase; machine-learned potential, ±2 kJ/mol)

C=C=C1N=COCS1 → C=C=C=NC=O.C=S (retro-[4+2] cycloaddition)

Start (Å)
C -1.084 -2.001 2.061
C -0.674 -1.050 1.270
C -0.306 -0.083 0.456
N 0.774 0.759 0.758
C 1.264 1.536 -0.122
O 0.987 1.640 -1.440
C 0.202 0.589 -1.983
S -1.267 0.260 -0.997
H -1.840 -1.812 2.814
H -0.676 -3.001 1.995
H 2.029 2.247 0.160
H -0.102 0.904 -2.976
H 0.810 -0.314 -2.037

Saddle point (Å), 200 kJ/mol above the start
C -0.698 -2.232 1.604
C -0.443 -1.000 1.221
C -0.167 0.199 0.859
N 0.431 1.337 1.024
C 1.358 1.703 0.075
O 1.630 1.088 -0.949
C -0.464 0.328 -2.012
S -1.523 0.735 -0.858
H -1.396 -2.436 2.405
H -0.212 -3.077 1.132
H 1.832 2.663 0.302
H -0.369 0.930 -2.907
H 0.139 -0.565 -1.936

Product (Å), +159 kJ/mol from the start
C -0.506 -2.208 1.690
C -0.085 -0.991 1.408
C 0.293 0.191 1.146
N 0.633 1.370 0.963
C 1.640 1.697 0.027
O 1.642 1.340 -1.120
C -1.030 0.314 -2.114
S -2.397 0.601 -1.313
H -1.352 -2.367 2.347
H -0.025 -3.084 1.272
H 2.384 2.384 0.446
H -0.673 0.972 -2.899
H -0.403 -0.544 -1.893

Changing bonds at start, saddle and product (Å; atoms numbered as listed): C3–S8 1.77, 2.25, 3.67; O6–C7 1.42, 2.47, 3.03


NC1COC=NS1 → N=CCS/N=C\O

Start (Å)
N -1.100 -0.456 1.302
C -0.692 0.644 0.461
C 0.820 0.753 0.480
O 1.421 -0.425 -0.071
C 1.033 -0.757 -1.325
N -0.001 -0.403 -1.972
S -1.196 0.574 -1.292
H -0.622 -1.302 1.020
H -2.091 -0.628 1.207
H -1.124 1.571 0.841
H 1.149 1.624 -0.085
H 1.187 0.803 1.499
H 1.736 -1.441 -1.782

Saddle point (Å), 210 kJ/mol above the start
N -1.055 -0.267 1.501
C -0.704 0.769 0.618
C 0.681 1.135 0.576
O 1.227 -0.986 -0.185
C 1.003 -1.120 -1.414
N 0.064 -0.480 -2.089
S -0.918 0.558 -1.320
H -0.431 -1.053 1.358
H -2.010 -0.568 1.374
H -1.370 1.633 0.667
H 0.945 2.056 0.079
H 1.431 0.616 1.141
H 1.658 -1.742 -2.025

Product (Å), +28 kJ/mol from the start
N -0.829 -0.247 1.482
C -0.940 0.892 0.924
C 0.196 1.440 0.136
O 1.071 -1.629 0.108
C 0.946 -1.485 -1.216
N 0.528 -0.528 -1.941
S 0.011 1.015 -1.632
H 0.431 -1.095 0.639
H -1.682 -0.544 1.943
H -1.861 1.475 0.947
H 0.187 2.530 0.133
H 1.156 1.091 0.507
H 1.308 -2.360 -1.745

Changing bonds at start, saddle and product (Å; atoms numbered as listed): N1–H8 1.01, 1.01, 1.74; C2–S7 1.83, 1.96, 2.73; C3–O4 1.43, 2.32, 3.19; C3–S7 2.69, 2.55, 1.83; O4–H8 2.48, 2.27, 0.99